Computed reactions and their energies (gas phase, no zero-point energy; products apart; closed-shell steps only)

{
  "reactant": "COCc1cc(-c2ccc(C#N)cc2)n[nH]1",
  "reactions_kcal_mol": [
    {
      "product": "C.N#Cc1ccc(-c2cc(C=O)[nH]n2)cc1",
      "reaction_energy": -3,
      "error": 1,
      "type": "loss of methane"
    }
  ]
}

{
  "reactant": "Nc1cc([N+](=O)[O-])n[nH]1",
  "reactions_kcal_mol": [
    {
      "product": "Nc1cc([N+](=O)[O-])[nH]n1",
      "reaction_energy": -2,
      "error": 1,
      "type": "[1,5] hydrogen shift"
    },
    {
      "product": "Nc1cc(ON=O)n[nH]1",
      "reaction_energy": -1,
      "error": 1,
      "type": "[1,2] shift of a group"
    },
    {
      "product": "Nc1cc(=[N+]=O)n([O-])[nH]1",
      "reaction_energy": 38,
      "error": 1,
      "type": "[1,3] shift of a group"
    },
    {
      "product": "N=C1C=C(N([O-])O)N=[NH+]1",
      "reaction_energy": 47,
      "error": 2,
      "type": "hydrogen shift"
    }
  ]
}

{
  "reactant": "C/C=C/C(C)(O)OC",
  "reactions_kcal_mol": [
    {
      "product": "C/C=C/C(C)=O.CO",
      "reaction_energy": 8,
      "error": 1,
      "type": "loss of methanol"
    },
    {
      "product": "C=O.CC/C=C(/C)O",
      "reaction_energy": 15,
      "error": 1,
      "type": "loss of formaldehyde"
    },
    {
      "product": "C=C(/C=C/C)OC.O",
      "reaction_energy": 14,
      "error": 1,
      "type": "loss of water"
    },
    {
      "product": "C=C(O)/C=C/C.CO",
      "reaction_energy": 19,
      "error": 1,
      "type": "loss of methanol"
    },
    {
      "product": "CC=C=C(C)O.CO",
      "reaction_energy": 35,
      "error": 1,
      "type": "loss of methanol"
    }
  ]
}

{
  "reactant": "Clc1ccc(-c2ccn[nH]2)cc1",
  "reactions_kcal_mol": [
    {
      "product": "Clc1ccc(C2C=CN=N2)cc1",
      "reaction_energy": 32,
      "error": 1,
      "type": "[1,5] hydrogen shift"
    },
    {
      "product": "N=C=CC(=N)c1ccc(Cl)cc1",
      "reaction_energy": 25,
      "error": 1
    }
  ]
}